Calculated reaction energies (electronic energies, gas phase; relative to separate molecules; ±0.8 kcal/mol)

CS(=O)(=O)CC=C=O.O=CO
- CS(=O)(=CC=C=O)OC(O)O: reaction energy +44.5 kcal/mol  (addition)
- CS(=O)(=O)/C=C\C(=O)OCO: reaction energy -6.9 kcal/mol  (addition)